[1,2] shift of a group, calculated (electronic energies, gas phase; closed-shell steps only; from a machine-learned potential)

(barrier, reaction energy; kJ/mol)
COCPC(C)CN>>C=[PH](OC)C(C)CN  283 ± 3  3 ± 2
C[C@@]1(N)[C@@H](C#CCl)OP1Cl>>CC1(N)C([C]Cl)=COP1Cl  228 ± 3  70 ± 9
C[Si@@H]1N[C@@H]2ON1C[C@H]2N=S>>C[Si@@H]1N[C@@H]2ON1CC=[N+]2[S-]  123 ± 9  -70 ± 9
CN1CC(=O)SN1>>CN1CC(=O)[NH+]1[S-]  196 ± 2  137 ± 2
O=[N+]([O-])C1CN=NN1>>O=NOC1CN=NN1  188 ± 3  -1 ± 2
O=[N+]([O-])[SiH2]Cl>>O=NO[SiH2]Cl  43 ± 1  -85 ± 2